Easiest reactions found, calculated (gas phase, electronic energies; products apart; closed-shell steps only; from a machine-learned potential)

Start: COC1C=C1SC
- C=O.CSC1=CC1: barrier 45.4 ± 0.5 kcal/mol; ΔE = 14.7 ± 0.5 kcal/mol  (loss of formaldehyde)
- C=O.CSC1C=C1: barrier 50.0 ± 0.6 kcal/mol; ΔE = 19.2 ± 0.5 kcal/mol  (loss of formaldehyde)
Start: CC(O)C[SiH2]CN
- C/C=C/[SiH2]CN.O: barrier 65.5 ± 0.5 kcal/mol; ΔE = 13.2 ± 0.5 kcal/mol  (loss of water)
- C/C=C\[SiH2]CN.O: barrier 68.2 ± 0.5 kcal/mol; ΔE = 14.2 ± 0.5 kcal/mol  (loss of water)
- C=CC[SiH2]CN.O: barrier 71.2 ± 0.5 kcal/mol; ΔE = 15.4 ± 0.5 kcal/mol  (loss of water)
- C[C@@H](O)C[Si@H](C)N: barrier 72.0 ± 0.5 kcal/mol; ΔE = -35.7 ± 0.5 kcal/mol
- C[C@@H](O)C[Si@@H](C)N: barrier 76.0 ± 0.5 kcal/mol; ΔE = -36.0 ± 0.5 kcal/mol
- C[C@@H](O)C[Si@@H]1CN1.[H][H]: barrier 77.1 ± 0.5 kcal/mol; ΔE = 33.9 ± 0.5 kcal/mol  (loss of hydrogen)
- CC=O.C[SiH2]CN: barrier 86.3 ± 0.5 kcal/mol; ΔE = 12.1 ± 0.5 kcal/mol  (loss of acetaldehyde)
- C.NC[SiH2]CC=O: barrier 87.2 ± 0.5 kcal/mol; ΔE = 9.6 ± 0.5 kcal/mol  (loss of methane)
Start: COC#CC#C[C@@H](S)[C@@H](C)N
- COC#CC#CC(S)C(C)=N.[H][H]: barrier 60.0 ± 0.8 kcal/mol; ΔE = 29.6 ± 0.8 kcal/mol  (loss of hydrogen)
- COC#CC#C[C@H]1S[C@]1(C)N.[H][H]: barrier 66.2 ± 0.8 kcal/mol; ΔE = 28.6 ± 0.8 kcal/mol  (loss of hydrogen)
Start: CC1CC[SiH2]CO1
- C[C@@H]1CC[Si@@H](C)O1: barrier 62.0 ± 0.5 kcal/mol; ΔE = -45.7 ± 0.5 kcal/mol
- C=CCC[SiH2]CO: barrier 67.6 ± 0.5 kcal/mol; ΔE = 15.4 ± 0.5 kcal/mol
- C/C=C/C[SiH2]CO: barrier 75.2 ± 0.5 kcal/mol; ΔE = 11.2 ± 0.5 kcal/mol
- C[SiH2]CCC(C)=O: barrier 80.7 ± 2.1 kcal/mol; ΔE = -12.6 ± 0.5 kcal/mol